Computed reactant, transition state and product (electronic energies, gas phase; machine-learned potential, ±0.03 eV)

C#CCC(C)(CC)OCN → C=C(CC)OCN.C=C=C

25
reactant, positions in Å
C -1.723 0.435 3.173
C -0.846 0.657 2.378
C 0.214 0.946 1.416
C -0.111 0.501 -0.016
C -1.437 1.101 -0.467
C 1.010 0.951 -0.964
C 2.368 0.319 -0.698
O -0.174 -0.922 0.076
C -0.539 -1.630 -1.104
N -0.525 -3.036 -0.861
H -2.489 0.229 3.879
H 0.414 2.019 1.412
H 1.126 0.441 1.735
H -2.254 0.715 0.139
H -1.636 0.880 -1.516
H -1.407 2.184 -0.358
H 1.080 2.040 -0.899
H 0.700 0.734 -1.989
H 2.304 -0.767 -0.728
H 3.088 0.640 -1.449
H 2.762 0.599 0.277
H -1.542 -1.338 -1.420
H 0.162 -1.407 -1.911
H -1.157 -3.259 -0.104
H 0.399 -3.327 -0.574

25
transition state, 2.73 eV above the reactant
C -1.884 1.010 2.488
C -0.641 0.772 2.586
C 0.484 0.549 1.853
C -0.271 0.339 -0.103
C -1.601 0.782 -0.176
C 0.806 1.141 -0.825
C 2.226 0.608 -0.688
O -0.088 -1.051 -0.118
C -0.337 -1.653 -1.399
N -0.169 -3.064 -1.335
H -2.735 1.206 3.109
H 1.182 1.374 1.770
H 0.936 -0.435 1.867
H -2.014 0.973 1.229
H -2.372 0.048 -0.368
H -1.786 1.778 -0.557
H 0.744 2.175 -0.484
H 0.550 1.161 -1.888
H 2.279 -0.438 -0.986
H 2.899 1.176 -1.329
H 2.601 0.676 0.331
H -1.356 -1.419 -1.709
H 0.358 -1.240 -2.133
H -0.798 -3.463 -0.654
H 0.774 -3.298 -1.058

25
product, 0.86 eV relative to the reactant
C -0.413 -1.040 2.514
C 0.874 -1.122 2.304
C 2.160 -1.170 2.083
C -1.191 0.995 -0.793
C -2.357 1.544 -0.447
C 0.014 1.774 -1.234
C 1.202 1.590 -0.294
O -1.038 -0.360 -0.622
C -0.385 -1.088 -1.674
N -0.245 -2.455 -1.311
H -0.799 -0.917 3.516
H 2.718 -0.259 1.916
H 2.706 -2.103 2.102
H -1.104 -1.072 1.682
H -3.175 0.919 -0.123
H -2.485 2.614 -0.460
H -0.275 2.823 -1.287
H 0.297 1.484 -2.248
H 1.487 0.542 -0.223
H 2.065 2.155 -0.641
H 0.951 1.926 0.712
H -0.991 -1.011 -2.579
H 0.600 -0.664 -1.867
H -1.151 -2.858 -1.124
H 0.320 -2.545 -0.476

Changing bonds at start, saddle and product (Å; atoms numbered as listed): C3–C4 1.53, 2.11, 4.92; C5–H14 1.09, 1.48, 3.60; C1–H14 3.09, 1.27, 1.08